Isomers by computed energy, kJ/mol (gas phase, electronic energies; best shapes found; ±2 kJ/mol)

| isomer | energy |
|---|---|
| C=C1CCC(Cl)C1=C | 0 |
| C=C1[C@H](Cl)C[C@@H]2C[C@H]12 | 33 |
| C=C=C(C)C/C=C/Cl | 129 |
| C=C=C(C)C(Cl)C=C | 129 |